Computed activation energies (gas phase, electronic energies; relative to separate molecules; closed-shell steps only)

# C=CO.CSC1=CC(=O)OC1=O

| product | barrier (kcal/mol) |
|---|---|
| CS[C@H]1C(=O)OC(=O)[C@@H]1CC=O | 26 ± 1 |
| CSC1(CC=O)CC(=O)OC1=O | 26 ± 1 |
| C=COC1(O)C=C(SC)C(=O)O1 | 43 ± 1 |
| CSC1=C2OC(=O)[C@H]1C[C@H](O)O2 | 51 ± 1 |
| CSC1=C=C(OC(C)O)OC1=O | 62 ± 1 |
| CS[C@]12C=C(OC[C@H]1O)OC2=O | 70 ± 1 |

---

# CC(C)OC(C)C1=CC1

| product | barrier (kcal/mol) |
|---|---|
| CC(C)=O.CC=C1CC1 | 41 ± 1 |
| C=CC1=CC1.CC(C)O | 68 ± 1 |
| C=CC.CC(O)C1=CC1 | 69 ± 1 |
| C=C[C@H]1C[C@H](C)O[C@@H]1C | 81 ± 1 |

---

# O/N=C\F

| product | barrier (kcal/mol) |
|---|---|
| C#[N+][O-].F | 53 ± 1 |
| ON[C]F | 71 ± 1 |
| F.[C-]#[N+]O | 72 ± 1 |

---

# C=CC(=C)OC.NCC1=CC(=O)OC1=O

| product | barrier (kcal/mol) |
|---|---|
| COC1=CCOC2(C1)OC(=O)C=C2CN | 25 ± 1 |
| C=C(OC)[C@H]1COC2=C(CN)[C@@H]1C(=O)O2 | 67 ± 1 |

---

# C#CC1=CC(=O)OC1=O.C#N

| product | barrier (kcal/mol) |
|---|---|
| O=C1OC(=O)C2N=CC=C=C12 | 35 ± 1 |
| O=C1OC(=O)C2C=NC=C=C12 | 36 ± 1 |
| C=C=C1C(=O)OC(=O)C1C#N | 53 ± 1 |
| C#CC1=C2OC=NC1C(=O)O2 | 68 ± 1 |
| C#CC12C=C(OC=N1)OC2=O | 75 ± 1 |

---

# C[BH2-][O+](C)CCC(=O)O

| product | barrier (kcal/mol) |
|---|---|
| CBOC.CCC(=O)O | 62 ± 1 |
| C.CBOCCC(=O)O | 66 ± 1 |

---

# CC[C@]1(C)O[C@@H]1C=S

| product | barrier (kcal/mol) |
|---|---|
| CC/C(C)=[O+]/C=C/[S-] | 39 ± 1 |
| C/C=C(/C)O/C=C/S | 52 ± 1 |
| CCC1(C)O/C1=C/S | 62 ± 1 |
| C=C(CC)C(O)C=S | 62 ± 1 |
| C/C=C(\C)C(O)C=S | 62 ± 1 |
| CCC(C)(O)C=C=S | 71 ± 1 |

---

# C=NC(O)(O)Cl.O=C1SN2NC12

| product | barrier (kcal/mol) |
|---|---|
| OC(O)(Cl)NCOC1=C2NN2S1 | 43 ± 1 |

---

# CC1=CC(=O)OC1=O.CNC

| product | barrier (kcal/mol) |
|---|---|
| C/C(=C/C(=O)O)C(=O)N(C)C | 16 ± 1 |
| CC1=CC(=O)OC1(O)N(C)C | 27 ± 1 |
| CNC1C(=O)OC(=O)C1(C)C | 66 ± 1 |

---

# NNOC(Cl)OCC1CC1

| product | barrier (kcal/mol) |
|---|---|
| Cl[CH-][OH+]CC1CC1.NN=O | 85 ± 1 |

---

# C[C@H](C=O)[C@]1(Br)CO1

| product | barrier (kcal/mol) |
|---|---|
| Br.C/C(C=O)=C1/CO1 | 47 ± 1 |
| C[C@H](C=O)[C@@H](Br)C=O | 60 ± 2 |
| C/C(C=O)=C(/Br)CO | 62 ± 1 |
| C/C(=C/O)C1(Br)CO1 | 72 ± 1 |
| C/C(=C\O)C1(Br)CO1 | 72 ± 1 |
| C/C=C/O.O=C=CBr | 88 ± 1 |

---

# C=C(C)C(=O)S.C=C(C)P(C)Br

| product | barrier (kcal/mol) |
|---|---|
| CC1=P(C)(Br)C(C)(C(=O)S)CC1 | 27 ± 1 |
| C=C(C)C(=S)OCC(C)P(C)Br | 34 ± 1 |
| C=C(CC(O)(S)C(=C)C)P(C)Br | 39 ± 1 |
| C=C(C)C(S)OCC(=C)P(C)Br | 48 ± 1 |